Computed reactions and their energies (gas phase, electronic energies; products apart; closed-shell steps only; ±0.03 eV)

product, reaction energy (eV)

Start: CSC(=O)Cc1ccc(C)cc1
CSC(=O)/C=C1/C=CC(C)=CC1	1.09  (hydrogen shift)
CSC1=C[C@@H]2C=CC(C)=C[C@H]2O1	2.24


Start: CC(=O)CSC(C)=O
CC(=O)S/C=C(/C)O	0.30
C=C1OC(C)(O)CS1	0.52
C=C1CSC(C)(O)O1	0.67
CC(=O)COC(C)=S	0.59  ([1,3] shift of a group)
CC(=O)S/C=C(\C)O	0.43  ([1,3] hydrogen shift)
C=C(O)CSC(C)=O	0.39  ([1,3] hydrogen shift)
C=C(O)SCC(C)=O	0.93  ([1,3] hydrogen shift)
CC1(O)CSC(=O)C1	-0.29


Start: CC(=O)NCSC(C)=O
C=NC(C)=O.CC(O)=S	1.63
CC(=O)SC/N=C(\C)O	0.63  ([1,3] hydrogen shift)
C=C(O)NCSC(C)=O	1.08  ([1,3] hydrogen shift)
C.CC(=O)SCN=C=O	0.82  (loss of methane)


Start: CC(=O)CC(=O)SCNC(C)=O
CC(=O)CC(=O)SC/N=C(\C)O	0.63  ([1,3] hydrogen shift)
C=C(O)CC(=O)SCNC(C)=O	0.39  ([1,3] hydrogen shift)
C.CC(=O)CC(=O)SCN=C=O	0.85  (loss of methane)


Start: O=C(CO)SCC1CO1
C=O.SCC1CO1.[C-]#[O+]	1.35
O=C(CO)S/C=C\CO	-0.41
O=CCCSC(=O)CO	-1.00
O=C=CO.SCC1CO1	2.08
O/C=C(/O)SCC1CO1	0.63  ([1,3] hydrogen shift)
C=COCOC(=S)CO	0.27
C=O.O=CSCC1CO1	1.08  (loss of formaldehyde)


Start: O=CCSC(=O)CF
OC1CS/C(=C\F)O1	0.47
OC1CS/C(=C/F)O1	0.50
O=C=CF.O=CCS	2.08
O=CCS/C(O)=C\F	0.83  ([1,3] hydrogen shift)
F[C@@H]1O[C@@H]2CS[C@H]1O2	0.06
O=CC=S.O=CCF	1.57


Start: O=C(O)CCSC(=O)CCl
C=CC(=O)O.OC(=S)CCl	1.22
OC1=CCSC(O)(CCl)O1	1.17
O=C(O)CCS.O=C=CCl	1.74
O=C(O)CCS/C(O)=C\Cl	0.79  ([1,3] hydrogen shift)
O=C(O)CCSCC(=O)Cl	-0.01
O=C(CCl)SCC=C(O)O	0.96  ([1,3] hydrogen shift)
C=C.O=C(O)OC(=S)CCl	1.79  (loss of ethylene)
O.O=C=CCSC(=O)CCl	1.69  (loss of water)


Start: C=CCSC(=O)Cc1ccccc1
C=CCOC(=S)Cc1ccccc1	0.59  ([3,3] sigmatropic shift)
C(=C1\OCCCS1)/c1ccccc1	0.34
C=C=C.OC(=S)Cc1ccccc1	1.67